Calculated barriers (gas phase, no zero-point energy; relative to separate molecules; ±3 kJ/mol)

From C=C=NC=N.CCC(Br)OBr

| product | barrier (kJ/mol) |
|---|---|
| C=C(/N=C\N)[C@@H](C)[C@@H](Br)OBr | 166 |
| C=C(CCC(Br)OBr)/N=C\N | 175 |
| C=C(/N=C\N)C(Br)(CC)OBr | 215 |